Calculated reactions, lowest barriers found (gas phase, electronic energies; products apart; closed-shell steps only)

COC(C)C#CSC1CC1
1. C=O.CC=C=CSC1CC1; energy change +10 ± 1 kcal/mol; barrier 49 ± 1 kcal/mol
2. C1=CC1.COC(C)C=C=S; energy change +37 ± 1 kcal/mol; barrier 57 ± 1 kcal/mol
3. C=CCSC#CC(C)OC; energy change -7 ± 1 kcal/mol; barrier 66 ± 1 kcal/mol
4. C=CC#CSC1CC1.CO; energy change +16 ± 1 kcal/mol; barrier 69 ± 1 kcal/mol
5. CC#CSC1CC1.CC=O; energy change +1 ± 1 kcal/mol; barrier 113 ± 1 kcal/mol

C=CC(C=S)C(=C=S)CC
1. C=CC1C=[S+]C([S-])=C1CC; energy change +3 ± 2 kcal/mol; barrier 7 ± 1 kcal/mol
2. CCC#CSC/C=C/C=S; energy change +5 ± 1 kcal/mol; barrier 31 ± 1 kcal/mol
3. CCC(=C=S)C1=CCSC1; energy change -26 ± 1 kcal/mol; barrier 42 ± 1 kcal/mol
4. C#C.CC/C(C=S)=C\C=S; energy change +27 ± 1 kcal/mol; barrier 70 ± 1 kcal/mol

O=C[C@H]1CCN[C@@H]1Cl
1. Cl.O=CC1C=NCC1; energy change +15 ± 1 kcal/mol; barrier 23 ± 1 kcal/mol
2. Cl.O=CC1=CNCC1; energy change +11 ± 1 kcal/mol; barrier 23 ± 1 kcal/mol
3. O/C=C\CC/N=C\Cl; energy change +17 ± 1 kcal/mol; barrier 46 ± 1 kcal/mol
4. C=CNC(Cl)/C=C\O; energy change +22 ± 1 kcal/mol; barrier 69 ± 1 kcal/mol
5. N=CC(C=O)CCCl; energy change +11 ± 1 kcal/mol; barrier 75 ± 1 kcal/mol
6. O[C@@H]1[C@H]2CCN1[C@@H]2Cl; energy change +27 ± 1 kcal/mol; barrier 76 ± 1 kcal/mol
7. O/C=C1/CCNC1Cl; energy change +5 ± 1 kcal/mol; barrier 77 ± 1 kcal/mol
8. O=C[C@H]1[CH-]C[NH2+][C@@H]1Cl; energy change +75 ± 1 kcal/mol; barrier 82 ± 1 kcal/mol

Cc1scc(Cl)c1C
1. CC1=C(C)C(Cl)[C]S1; energy change +60 ± 1 kcal/mol; barrier 71 ± 1 kcal/mol
2. C=C=C(C)/C(Cl)=C\S; energy change +51 ± 1 kcal/mol; barrier 98 ± 1 kcal/mol

C=CC1(F)CNBN=C1C
1. C=C=NBNC/C(F)=C/C; energy change +17 ± 1 kcal/mol; barrier 68 ± 1 kcal/mol
2. C=NB/N=C(C)\C(F)=C/C; energy change +26 ± 1 kcal/mol; barrier 82 ± 2 kcal/mol

O=C=C=NO[C@H]1C[C@@H]1C(F)=S
1. N#CC=O.O=C1CC1C(F)=S; energy change -37 ± 1 kcal/mol; barrier 20 ± 1 kcal/mol